Calculated relative energies of isomers, eV (electronic energies, gas phase; best shapes found; from a machine-learned potential)

O=C1N=C=CN=C1S < N#C/C=[NH+]\C([S-])=C=O < O=C1N=C=CNC1=S
0.00, 0.40 ± 0.09, 0.82 ± 0.09

---

C=CN([SiH3])C1=CCOCC1 < C/C=N/C1=CCOCC1[SiH3] < C=C/N=C1\CCOCC1[SiH3] < C=C/N=C(\C=C)C([SiH3])CO
0.00, 0.29 ± 0.03, 0.36 ± 0.03, 0.93 ± 0.03